Substituent effects on [R]C1=CC1 with acetaldehyde enolate (addition), computed (gas phase, electronic energies; relative to the pair in contact; lowest routes found; machine-learned potential, ±0.5 kcal/mol)

R = methylsulfinyl: C=C[O-].CS(=O)C1=CC1 → C=COC1(S(C)=O)[CH-]C1

barrier, reaction energy (kcal/mol)
- methylsulfinyl  7  -2
- propargyl  19  +7
- phenoxy  8  -2
- allyl  18  +7
- chloromethyl  17  +4